Isomers by computed energy, kJ/mol (gas phase, no zero-point energy; best shapes found; ±3 kJ/mol)

C/N=C(/CC(=O)Cl)N=C=S < CN=C=NC(=S)C(=O)CCl < CN=C=NC(=S)C(Cl)C=O < CS/C(=N\C#N)C1(Cl)CO1 < CN=C=NC(=S)C1(Cl)CO1 < S/C(=N\C1=NC1)C1(Cl)CO1
0, 98, 116, 163, 205, 310